Lowest calculated barriers found (gas phase, no zero-point energy; reactants and products apart; closed-shell steps only)

C=C/C=C/OC.COCCS

| product | barrier (kcal/mol) | reaction energy (kcal/mol) |
|---|---|---|
| C=CC(COC)SCCOC | 49.6 ± 2.1 | -12.3 ± 0.8 |
| C/C=C\[C@@H](OC)[C@@H](CS)OC | 49.9 ± 2.1 | -17.7 ± 0.8 |
| C/C=C\C(COCCS)OC | 61.0 ± 0.8 | -18.2 ± 0.8 |

COC1=NC(C)OC1=N

| product | barrier (kcal/mol) | reaction energy (kcal/mol) |
|---|---|---|
| C=C/N=C(/OC)C(=N)O | 55.0 ± 0.7 | 18.7 ± 0.6 |
| CO/C(C#N)=N/C(C)O | 75.7 ± 0.6 | 13.2 ± 0.7 |
| COc1[nH+]c(C)oc1[NH-] | 76.8 ± 0.7 | 42.3 ± 0.7 |
| C=COC(=N)C(=N)OC | 81.3 ± 0.7 | 25.3 ± 0.6 |

CNC.[SiH3]CS

| product | barrier (kcal/mol) | reaction energy (kcal/mol) |
|---|---|---|
| C[SiH2]N(C)C.S | 35.6 ± 0.4 | -26.3 ± 0.4 |
| CN(C)[SiH2]CS.[H][H] | 36.4 ± 0.4 | -9.0 ± 0.4 |
| CN(C)[SiH3].CS | 37.1 ± 0.4 | -11.9 ± 0.4 |
| CNC.CS[SiH3] | 45.8 ± 0.4 | -14.5 ± 0.4 |

Br.SCc1cccs1

| product | barrier (kcal/mol) | reaction energy (kcal/mol) |
|---|---|---|
| SCC1=C[CH-]C[S+]1Br | 20.4 ± 0.6 | 15.3 ± 0.6 |
| SCC1(Br)C=CCS1 | 23.8 ± 0.6 | -0.5 ± 0.6 |
| SCC1=CC(Br)CS1 | 27.0 ± 0.6 | -2.4 ± 0.6 |
| SC[C@@H]1SC=C[C@H]1Br | 28.8 ± 0.6 | -1.1 ± 0.6 |
| SC[C@@H]1C=C[C@@H](Br)S1 | 29.4 ± 0.6 | 0.6 ± 0.6 |
| SCC1=CCC(Br)S1 | 32.7 ± 0.6 | -0.3 ± 0.6 |

CC(O)C(N)=C=C=N

| product | barrier (kcal/mol) | reaction energy (kcal/mol) |
|---|---|---|
| CC(O)C(=N)C=C=N | 43.5 ± 0.6 | -13.6 ± 0.6 |
| CC(O)/C([NH3+])=[C-]/C#N | 43.8 ± 0.6 | 20.1 ± 0.6 |
| CC1OC(N)=C=C1N | 46.2 ± 0.6 | -4.2 ± 0.6 |
| C=CO.N=CC#CN | 63.3 ± 0.6 | 30.1 ± 0.6 |
| C.N=C=C=C(N)C=O | 87.7 ± 0.6 | 10.0 ± 0.6 |
| CC=O.N=C=C=CN | 90.8 ± 0.7 | 18.6 ± 0.6 |

CSCS.[SiH4]

| product | barrier (kcal/mol) | reaction energy (kcal/mol) |
|---|---|---|
| CSCS[SiH3].[H][H] | 49.4 ± 0.4 | -9.6 ± 0.3 |
| CSC([SiH3])S.[H][H] | 75.4 ± 0.4 | 5.1 ± 0.3 |
| [H][H].[SiH3]CSCS | 79.8 ± 0.4 | 5.6 ± 0.3 |
| C.[SiH3]SCS | 80.1 ± 2.0 | -24.8 ± 0.4 |